Easiest reactions found, calculated (gas phase, electronic energies; products apart; closed-shell steps only)

reactant: NN1C[C@@H](S)[C@@H](O)/C1=C\O
product: N[N+]1=C(CO)[C@H](O)[C@H]([S-])C1
reaction energy: 13.3 ± 0.7 kcal/mol
barrier: 32.2 ± 0.8 kcal/mol

reactant: NN1C[C@@H](S)[C@@H](O)/C1=C\O
product: NN1CC(S)C=C1C=O.O
reaction energy: 6.2 ± 0.7 kcal/mol
barrier: 41.2 ± 0.7 kcal/mol

reactant: NN1C[C@@H](S)[C@@H](O)/C1=C\O
product: NN1C[C@@H](S)[C@H]2O[C@]21CO
reaction energy: 10.6 ± 0.7 kcal/mol
barrier: 55.1 ± 0.7 kcal/mol

reactant: NN1C[C@@H](S)[C@@H](O)/C1=C\O
product: NN(CCS)/C(C=O)=C\O
reaction energy: 2.7 ± 0.7 kcal/mol
barrier: 87.2 ± 0.8 kcal/mol

reactant: CC(=O)CC[O+](C)C(C)=O
product: C=C(O)[O+](C)CCC(C)=O
reaction energy: 20.9 ± 0.4 kcal/mol
barrier: 86.5 ± 0.5 kcal/mol

reactant: CC(C)/C(C#N)=C/O
product: CC(C)C(=C=N)C=O
reaction energy: 16.6 ± 0.6 kcal/mol
barrier: 44.2 ± 0.6 kcal/mol

reactant: CC(C)/C(C#N)=C/O
product: [C-]#[N+]/C(=C\O)C(C)C
reaction energy: 22.9 ± 0.6 kcal/mol
barrier: 58.0 ± 0.6 kcal/mol

reactant: CC(C)/C(C#N)=C/O
product: CC(C)C(C#N)C=O
reaction energy: -0.1 ± 0.6 kcal/mol
barrier: 67.2 ± 0.6 kcal/mol

reactant: CC(C)/C(C#N)=C/O
product: C=CC.N=C=C=CO
reaction energy: 65.3 ± 0.6 kcal/mol
barrier: 82.2 ± 0.6 kcal/mol

reactant: CC[C@@H]1N[C@@](O)(P)[C@@H]1N
product: CC[C@H](N)[C@@H](N)C(=O)P
reaction energy: -13.1 ± 0.6 kcal/mol
barrier: 34.4 ± 0.6 kcal/mol

reactant: FC1OOC2(CC2)O1
product: C=C.O=C=O.O=CF
reaction energy: -84.2 ± 0.6 kcal/mol
barrier: 15.5 ± 2.1 kcal/mol

reactant: C/C=C1/CCCC1=C=CO
product: C=CC1=C(/C=C\O)CCC1
reaction energy: -19.7 ± 0.4 kcal/mol
barrier: 27.5 ± 0.4 kcal/mol

reactant: C/C=C1/CCCC1=C=CO
product: C/C=C1/CCC/C1=C\C=O
reaction energy: -24.2 ± 0.4 kcal/mol
barrier: 46.6 ± 0.4 kcal/mol

reactant: C/C=C1/CCCC1=C=CO
product: CCC1=C(C#CO)CCC1
reaction energy: 5.1 ± 0.4 kcal/mol
barrier: 49.6 ± 0.5 kcal/mol

reactant: C/C=C1/CCCC1=C=CO
product: O/C=C1\CCC2=C1CCC2
reaction energy: -30.6 ± 0.4 kcal/mol
barrier: 67.3 ± 0.4 kcal/mol